Isomers, calculated energies in kcal/mol (gas phase, electronic energies; best shapes found; from a machine-learned potential)

isomer,energy
COCN=[N+]=[N-],0.0
CO/C=N/N=N,0.6 ± 0.4
C=N/N=N\OC,32.3 ± 0.4

isomer,energy
SCc1ccco1,0.0
O=C/C=C\C=C/S,15.3 ± 0.5
C1=COC2(C1)CS2,16.3 ± 0.5
C1=CC2(CS2)OC1,16.6 ± 0.5
[S-]CC1=CCC=[O+]1,66.7 ± 2.1

isomer,energy
C[SiH]1CCC(C=O)=C1[SiH3],0.0
CC[Si@H](C)[C@@H]1[SiH2]C1=C=O,23.3 ± 0.6
CC[SiH](C)C([SiH3])=C=C=O,35.6 ± 0.6
CC[Si]1(C)C([SiH3])=C1[C]O,80.6 ± 0.6

isomer,energy
C=C(C)/C=C/CBr,0.0
CC1=C(CBr)CC1,7.8 ± 0.5
C[C@]12C[C@H]1[C@@H]2CBr,28.0 ± 0.5

isomer,energy
CC1(C)C(=O)C(N)=C1S,0.0
CC(C)C(=S)C(N)=C=O,4.2 ± 0.6
CC1(C)S/C1=C(\N)C=O,4.5 ± 0.6
CC(C)[C-]1[S+]2NC12C=O,18.4 ± 0.6
CC(C)C1(S)C(=N)C1=O,42.7 ± 0.6

isomer,energy
C=C1CC1C/N=C\F,0.0
F[C@H]1CC2=C[C@@H]2CN1,5.2 ± 0.6
N=CCC1=CC1CF,14.1 ± 0.6
C=NC(F)CC1=CC1,16.4 ± 0.6